Calculated relative energies of isomers, kcal/mol (electronic energies, gas phase; best shapes found; from a machine-learned potential)

CC#C[C@@H]1CC[C@@H]([N+](=O)[O-])C1=O  0.0
CC#C[C@@H]1CC[C@@H](ON=O)C1=O  1.1 ± 0.8
CC#CC1CC/C(=[N+](\[O-])O)C1=O  1.8 ± 0.8
CC#CC1CCC=[N+]([O-])OC1=O  12.7 ± 0.8
CC#CC1CCO[N+]([O-])=CC1=O  22.6 ± 0.8

NCC(=O)CC(=O)F  0.0
C=C1CNC(O)(F)O1  9.9 ± 0.6
C=C(CN)OC(=O)F  12.2 ± 0.6
CC1(OC(=O)F)CN1  17.7 ± 0.6
NCC1(CF)OC1=O  35.0 ± 0.6

N#C[C@@H]1C[C@H]2CCC[C@H]2C1=O  0.0
C=CC[C@@H]1CC[C@@H](C#N)C1=O  17.6 ± 0.8
C[C@H]1CC2=C(O1)[C@H](C#N)CC2  20.0 ± 0.8
C=CCC1CCC(C#N)=C1O  21.2 ± 0.8
C=CCC(C=O)C/C=C\C#N  36.2 ± 0.8
C=C/C=C/CCC(C#N)C=O  37.0 ± 0.8
C=CCCCCC(=C=O)C#N  39.1 ± 0.8
C=CC/C=C/CC(C#N)C=O  42.4 ± 0.8
C=CCC(=C=O)CCC=C=N  65.7 ± 0.8

CN=C=C(C)C1=NC=CNC1  0.0
CN=C=C(C)C1=CNCC=N1  5.6 ± 0.8
CN=C=C(C)C1CN=CC=N1  9.3 ± 0.8
C=C(/N=C\C=N)C(C)=C=NC  18.6 ± 0.8

CN(C)C=S  0.0
C/N=C(/C)S  1.4 ± 0.3
C/N=C/SC  5.7 ± 0.3
[CH2-]/[N+](C)=C/S  45.6 ± 0.3

CC(=O)OC=S  0.0
O=C1CC(S)O1  4.9 ± 0.4
C=C(O)OC=S  22.2 ± 0.4
C=C1OC(S)O1  35.4 ± 0.4